Computed activation energies (electronic energies, gas phase; relative to separate molecules; closed-shell steps only)

Reactant: C=CC(C)C=O.N=C(O)OC=S
Product: C[C@H](C=O)[C@@H](C)NC(=O)OC=S
Barrier: 28 ± 1 kcal/mol

Reactant: C=CC(C)C=O.N=C(O)OC=S
Product: CC(C=O)CC/N=C(\O)OC=S
Barrier: 62 ± 1 kcal/mol

* * *

Reactant: CC(Cl)(C#CCCO)PN
Product: CC(Cl)=C=CCCO.N=P
Barrier: 47 ± 1 kcal/mol

Reactant: CC(Cl)(C#CCCO)PN
Product: C=C=CC(C)(Cl)PN.C=O
Barrier: 48 ± 1 kcal/mol

Reactant: CC(Cl)(C#CCCO)PN
Product: CC(=C=C(Cl)CCO)PN
Barrier: 50 ± 1 kcal/mol

Reactant: CC(Cl)(C#CCCO)PN
Product: C=C(C#CCCO)PN.Cl
Barrier: 54 ± 1 kcal/mol

Reactant: CC(Cl)(C#CCCO)PN
Product: C=CC#CC(C)(Cl)PN.O
Barrier: 69 ± 1 kcal/mol

Reactant: CC(Cl)(C#CCCO)PN
Product: CC(Cl)(/C=C1\CCO1)PN
Barrier: 84 ± 1 kcal/mol

Reactant: CC(Cl)(C#CCCO)PN
Product: CC1(Cl)PN/C1=C/CCO
Barrier: 87 ± 1 kcal/mol

Reactant: CC(Cl)(C#CCCO)PN
Product: C=O.CC#CC(C)(Cl)PN
Barrier: 96 ± 1 kcal/mol

* * *

Reactant: C=CC=C=C(C)CN(C)O
Product: C/C(CN(C)O)=C1\C=CC1
Barrier: 39 ± 1 kcal/mol

Reactant: C=CC=C=C(C)CN(C)O
Product: C=C/C=C/C(=C)C.C=NO
Barrier: 54 ± 1 kcal/mol

Reactant: C=CC=C=C(C)CN(C)O
Product: C=CCC1=C(C)CN(C)O1
Barrier: 57 ± 1 kcal/mol

Reactant: C=CC=C=C(C)CN(C)O
Product: C=CC=C=C(C)/C=N/C.O
Barrier: 63 ± 1 kcal/mol

Reactant: C=CC=C=C(C)CN(C)O
Product: C=CC=C=C(C)CN=C.O
Barrier: 64 ± 1 kcal/mol

Reactant: C=CC=C=C(C)CN(C)O
Product: C=C/C=C\C(=C)CN(C)O
Barrier: 70 ± 1 kcal/mol

Reactant: C=CC=C=C(C)CN(C)O
Product: C=C/C=C/C(=C)CN(C)O
Barrier: 74 ± 1 kcal/mol

* * *

Reactant: CSC[C@@H](N=O)OC[C@@H](C)N
Product: C/[S+]=C/[C@@H](N[O-])OC[C@@H](C)N
Barrier: 45 ± 1 kcal/mol

Reactant: CSC[C@@H](N=O)OC[C@@H](C)N
Product: CC(N)C=O.CSC/C=N\O
Barrier: 50 ± 2 kcal/mol

Reactant: CSC[C@@H](N=O)OC[C@@H](C)N
Product: C=C(C)N.CSCC(O)N=O
Barrier: 71 ± 1 kcal/mol

Reactant: CSC[C@@H](N=O)OC[C@@H](C)N
Product: CC(N)CO.CS/C=C\N=O
Barrier: 72 ± 1 kcal/mol

Reactant: CSC[C@@H](N=O)OC[C@@H](C)N
Product: CSCCOCC(C)NN=O
Barrier: 77 ± 1 kcal/mol

Reactant: CSC[C@@H](N=O)OC[C@@H](C)N
Product: C=CCOC(CSC)N=O.N
Barrier: 81 ± 1 kcal/mol

* * *

Reactant: C/C=C\N=O.C=NC#CPC
Product: C/C=C\N([O-])C[N+]#CC#[PH]C
Barrier: 10 ± 1 kcal/mol

Reactant: C/C=C\N=O.C=NC#CPC
Product: CC/C=N/OCN=C=C=PC
Barrier: 19 ± 2 kcal/mol

Reactant: C/C=C\N=O.C=NC#CPC
Product: CPC1=C=NC[C@@H](N=O)[C@H]1C
Barrier: 22 ± 1 kcal/mol

Reactant: C/C=C\N=O.C=NC#CPC
Product: C=NC(=C=PC)C(C)CN=O
Barrier: 28 ± 1 kcal/mol

* * *

Reactant: CN/C=C/C(N)(O)N(C)C
Product: CN/C=C/C(N)=O.CNC
Barrier: 31 ± 1 kcal/mol

Reactant: CN/C=C/C(N)(O)N(C)C
Product: CN/C=[C-]/C(N)(O)[NH+](C)C
Barrier: 65 ± 1 kcal/mol

Reactant: CN/C=C/C(N)(O)N(C)C
Product: CNC[C@@H]1N[C@]1(O)N(C)C
Barrier: 88 ± 1 kcal/mol

Reactant: CN/C=C/C(N)(O)N(C)C
Product: CN[C@@H]1CN(C)[C@](N)(O)C1
Barrier: 90 ± 2 kcal/mol

* * *

Reactant: C=CN(C)N(C)C(=C)C
Product: C/N=C/CC/C(C)=N/C
Barrier: 29 ± 1 kcal/mol

Reactant: C=CN(C)N(C)C(=C)C
Product: C/N=C\CC/C(C)=N/C
Barrier: 33 ± 1 kcal/mol

Reactant: C=CN(C)N(C)C(=C)C
Product: C/C=N\C.C=NC(=C)C
Barrier: 50 ± 1 kcal/mol

* * *

Reactant: FC([SiH3])=C1CC1
Product: CC1=CC1(F)[SiH3]
Barrier: 66 ± 1 kcal/mol

Reactant: FC([SiH3])=C1CC1
Product: FCCC#C[SiH3]
Barrier: 71 ± 1 kcal/mol

Reactant: FC([SiH3])=C1CC1
Product: F.[SiH2]=C=C1CC1
Barrier: 75 ± 1 kcal/mol

Reactant: FC([SiH3])=C1CC1
Product: FC1[SiH2]C12CC2
Barrier: 77 ± 2 kcal/mol

Reactant: FC([SiH3])=C1CC1
Product: FC(=[SiH2])C1=CC1.[H][H]
Barrier: 81 ± 1 kcal/mol